Calculated start, saddle point and product (electronic energies, gas phase; machine-learned potential, ±0.6 kcal/mol)

C/C(=C/F)C(O)(Cl)CO → C/C(=C/F)C(=O)CO.Cl (loss of hydrogen chloride)

Reactant (Å):
C 0.25 2.08 -0.60
C -0.21 0.65 -0.61
C -0.96 0.23 -1.62
F -1.43 -1.03 -1.74
C 0.21 -0.20 0.54
O 1.53 0.08 0.83
Cl -0.83 0.34 2.00
C 0.00 -1.71 0.46
O 0.64 -2.32 1.57
H -0.04 2.56 0.34
H 1.34 2.12 -0.67
H -0.18 2.63 -1.42
H -1.27 0.85 -2.45
H 1.83 -0.64 1.40
H -1.05 -1.96 0.41
H 0.51 -2.08 -0.43
H 0.10 -2.12 2.35

Transition state (Å), 23 kcal/mol above it:
C 0.45 2.06 -0.77
C -0.03 0.64 -0.82
C -0.86 0.24 -1.79
F -1.32 -0.99 -1.89
C 0.38 -0.26 0.24
O 1.19 0.22 1.07
Cl -0.90 -0.39 3.10
C -0.03 -1.70 0.41
O 0.59 -2.23 1.52
H 0.15 2.53 0.17
H 1.54 2.10 -0.82
H 0.04 2.63 -1.59
H -1.21 0.89 -2.58
H 1.24 -0.43 1.83
H -1.12 -1.73 0.46
H 0.29 -2.23 -0.49
H 0.05 -1.89 2.30

Product (Å), at 2 kcal/mol:
C 0.33 2.05 -0.88
C -0.10 0.62 -0.96
C -0.72 0.18 -2.06
F -1.17 -1.07 -2.21
C 0.20 -0.22 0.23
O 0.68 0.32 1.21
Cl 0.46 -0.46 4.23
C -0.12 -1.70 0.24
O 0.45 -2.38 1.32
H -0.17 2.56 -0.07
H 1.40 2.11 -0.69
H 0.12 2.57 -1.81
H -0.93 0.80 -2.92
H 0.72 -0.02 3.04
H -1.21 -1.80 0.20
H 0.26 -2.16 -0.67
H 0.25 -1.92 2.14

Changing bonds at start, saddle and product (Å; atoms numbered as listed): C5–Cl7 1.87, 3.13, 4.01; O6–H14 0.97, 1.00, 1.87; Cl7–H14 2.90, 2.49, 1.29